Isomers, calculated energies in kJ/mol (gas phase, no zero-point energy; best shapes found; machine-learned potential, ±4 kJ/mol)

CC(=C1CCC1)/C(F)=N\O  0
C=C(/C(F)=N\O)C1CCC1  12
CC1(C2CCC2)ON=C1F  42
C/C(=C(\F)N=O)C1CCC1  62

---

C[Si](C)(C)CC(=S)c1ccco1  0
C[Si](C)(C)/C=C(\S)c1ccco1  33
C[Si](C)(C)/C=C1/SC12CC=CO2  129
C[Si]1(C)CC(=S)[C@@H]2C=C[C@@H](C1)O2  196
C[Si](C)(C)[C@@H]1C2=C(C=C[C@H]1O)S2  247